Easiest reactions found, calculated (gas phase, electronic energies; relative to separate molecules; products apart, ions in contact; closed-shell steps only; from a machine-learned potential)

Reactant: CCC1=CC1S.NC1OCC1=S
Product: CC[C@]1(SC2=CO[C@H]2N)C[C@H]1S
Barrier: 23.8 ± 0.8 kcal/mol
Reaction energy: -41.3 ± 0.9 kcal/mol

Reactant: CCSCCCN
Product: C=CCSCC.N
Barrier: 70.0 ± 0.5 kcal/mol
Reaction energy: +15.4 ± 0.5 kcal/mol

Reactant: CCSCCCN
Product: C=C.NCCCS
Barrier: 71.3 ± 0.6 kcal/mol
Reaction energy: +25.4 ± 0.5 kcal/mol

Reactant: CCSCCCN
Product: CC.NCCC=S
Barrier: 76.9 ± 2.1 kcal/mol
Reaction energy: +20.0 ± 0.5 kcal/mol

Reactant: CN1SCCC(Cl)=C1N
Product: C[NH+]1SCCC(Cl)=C1[NH-]
Barrier: 55.7 ± 0.7 kcal/mol
Reaction energy: +44.2 ± 0.6 kcal/mol

Reactant: CN1SCCC(Cl)=C1N
Product: C[N+]12SCCC1=C2N.[Cl-]
Barrier: 72.1 ± 0.6 kcal/mol
Reaction energy: +64.2 ± 0.6 kcal/mol

Reactant: CN1SCCC(Cl)=C1N
Product: C/N=C(\N)C(Cl)CC=S
Barrier: 76.9 ± 0.7 kcal/mol
Reaction energy: +0.4 ± 0.7 kcal/mol

Reactant: C=C(C(F)CCC)P(C)ON
Product: C=C(/C=C/CC)P(C)ON.F
Barrier: 53.7 ± 0.8 kcal/mol
Reaction energy: +10.9 ± 0.8 kcal/mol

Reactant: C=C(C(F)CCC)P(C)ON
Product: C=PC(=C)C(F)CCC.NO
Barrier: 68.1 ± 0.8 kcal/mol
Reaction energy: +36.2 ± 0.8 kcal/mol

Reactant: C=C(C(F)CCC)P(C)ON
Product: CCC[C@H](F)[C@H]1CNOP1C
Barrier: 87.4 ± 0.8 kcal/mol
Reaction energy: -13.6 ± 0.8 kcal/mol

Reactant: C=C(C(F)CCC)P(C)ON
Product: CP(ON)[C@]1(C)CCC[C@@H]1F
Barrier: 96.7 ± 0.8 kcal/mol
Reaction energy: -11.9 ± 0.8 kcal/mol